Isomers, calculated energies in eV (gas phase, no zero-point energy; best shapes found; from a machine-learned potential, ±0.02 eV)

CC1=[S+][BH2-]CS1  0.00
CC1(CS)BS1  0.29
BSC1(C)CS1  0.38
BSC(=C)CS  0.57

---

CC[C@H](C)C(=N)[C@H](O)F  0.00
CC/N=C(\CC)C(O)F  0.17
C=C[C@@](N)(CC)[C@H](O)F  0.27
C/C=C(\[C@H](C)N)[C@H](O)F  0.36
CC[C@]1([C@H](O)F)N[C@H]1C  0.63
C[CH-]/[NH+]=C(/CC)C(O)F  1.75
CC[C@]1([C-](O)F)[NH2+][C@H]1C  3.61

---

COC(=N)CC(C)O  0.00
COC(C)/C=C(/N)O  0.40
CO[C@]1(N)C[C@@H](C)O1  0.61
CO/C(N)=C\C(C)O  0.69

---

CC(C)(O)C/C=N\N  0.00
C=C(C)CC(O)NN  0.44
CC1(C)CC(N)NO1  0.46
CC1(C)CC(NN)O1  0.52
CC(C)(O)C/C=[NH+]\[NH-]  0.81